Isomers by computed energy, kcal/mol (electronic energies, gas phase; best shapes found)

isomer,energy
O[C@H]1COC[C@@H]1Cl,0.0
OCC(O)/C=C\Cl,8.4 ± 0.5
COC(C=O)CCl,10.9 ± 0.5
O[C@H]1CO[C@@H]1CCl,16.3 ± 0.5

isomer,energy
CP1C=C2C(=C=O)BC2O1,0.0
C=POC1BC(=C=O)C1=C,13.8 ± 0.7
CP1C[C@]23B(C2=C=O)[C@H]3O1,38.6 ± 0.7
C[P+]1=CC2=C=C3O[BH-]3C2O1,44.4 ± 0.7
CP1[O+]=C[B-]23C(C=O)=C2C13,45.9 ± 2.2
C[P+]1=CC2C(=[BH-]C2=C=O)O1,49.2 ± 2.1

isomer,energy
CS(=O)/C=C/Br,0.0
[CH2-][S+](O)/C=C/Br,30.9 ± 0.4
C=S(=O)=CCBr,42.2 ± 0.4

isomer,energy
CC1=C(/N=C/NN)SCS1,0.0
CC1=C(N/C=N/N)SCS1,5.5 ± 0.7
CC1SC=[S+][C-]1/N=C/NN,36.8 ± 2.1

isomer,energy
OCN1NCCC=NS1,0.0
CN1CC=NSN1CO,2.7 ± 0.6
C=NN1COCCNS1,3.1 ± 0.6
C=NN(CO)S/N=C/C,4.6 ± 0.6
C=CNSN(CO)N=C,7.6 ± 0.6

isomer,energy
CC1=C(S)[C@H]2CN[SiH2][C@@H]1C2,0.0
C[C@@H]1C(=S)[C@H]2CN[C@]1([SiH3])C2,31.5 ± 0.7
CC1=C([SiH3])C[C@H](C=N)[C@H]1S,31.7 ± 0.7
CC1=C(S)[C@H]2CN[C@]1([SiH3])C2,36.1 ± 0.7
C=N[C@]1([SiH3])CC=C(S)[C@H]1C,45.1 ± 0.7
CC(=C=S)C1([SiH3])CCCN1,49.2 ± 0.7
CC1=C(S)[C@@H]2[CH-][C@@]1([SiH3])[NH2+]C2,103.2 ± 0.7